Loss of water: 13 computed examples (electronic energies, gas phase; products apart; closed-shell steps only; from a machine-learned potential, ±0.6 kcal/mol)

barrier, reaction energy in kcal/mol
COC/N=N/C(O)S → COC/N=N/C=S.O: 37.1, +13.7
CCPCC(O)(O)S → CCPCC(=O)S.O: 44.0, -0.9
C/N=C/C(C)C(C)(O)O → C/N=C/C(C)C(C)=O.O: 44.3, +10.4
C[C@H]1CC[C@]1(O)/C(S)=N\O → CC1CC/C1=C(/S)N=O.O: 47.1, +24.6
C=CC(O)NCC → C=C/C=N/CC.O: 48.8, +7.4
CC1=NC(O)CC1 → CC1=CCC=N1.O: 62.0, +15.3
CCC(C)(C)C(C)N/N=C\O → O.[CH]/N=N/C(C)C(C)(C)CC: 63.6, +41.6
C[C@H]1NCN(O)[C@H](C)[C@H]1Cl → C[C@H]1N=CN[C@H](C)[C@@H]1Cl.O: 63.6, -32.2
C/N=C/C(C)C(C)(O)O → C=C(O)C(C)/C=N/C.O: 70.3, +20.3
CC[C@H](F)[C@@H](Cl)CO → C=C(Cl)C(F)CC.O: 71.3, +12.6
C[C@H](O)[C@@](O)(OCO)N(C)N → C=CC(O)(OCO)N(C)N.O: 76.7, +25.3
C=C(O)C(F)CCC → C#CC(F)CCC.O: 85.9, +32.3
CNC(S)C(C)(C)CO → CC1(C)CCNC1S.O: 100.0, -5.0